Loss of ammonia, calculated (electronic energies, gas phase; products apart; closed-shell steps only)

(reaction energy; kcal/mol)
CC(=N)/C(C)=N/CN | C=NC(=C)C(C)=N.N | 19.9 ± 0.6
CN[C@]1(N)CCC[C@@H]1O | C/N=C1\CCCC1O.N | 10.3 ± 0.6
CNC(N)[SiH3] | C/N=C/[SiH3].N | 9.5 ± 0.4
NC/C=C(/F)CN | C=C(F)/C=C/N.N | 3.7 ± 0.5
CC(F)(CCN)ON | C=CC(C)(F)ON.N | 16.6 ± 0.6
CC(N(C)C(=O)Br)C(C)(C)N | CC(C)=C(C)N(C)C(=O)Br.N | 12.7 ± 0.8